Computed reactions and their energies (gas phase, no zero-point energy; relative to separate molecules; products apart, ions in contact; ±0.6 kcal/mol)

# Br.C[Si](C)(Cl)CCCO
* CCCO.C[Si](C)(Cl)Br, reaction energy -25 kcal/mol
* C.C[Si](Cl)(Br)CCCO, reaction energy -25 kcal/mol
* C[Si](C)(Cl)CCCBr.O, reaction energy -9 kcal/mol


# Br.C[Si](C)(Cl)CCC#N
* C[Si](C)(Cl)CCC(=N)Br, reaction energy -6 kcal/mol  (addition)
* C.C[Si](Cl)(Br)CCC#N, reaction energy -25 kcal/mol
* C[Si](C)(Cl)CC/C=N\Br, reaction energy 17 kcal/mol  (addition)
* C[Si]1(Cl)CCC(=[NH2+])C1.[Br-], reaction energy -7 kcal/mol


# Br.C[Si](C)(Cl)CCO
* CCO.C[Si](C)(Cl)Br, reaction energy -24 kcal/mol
* C[Si](C)(Br)CCO.Cl, reaction energy 1 kcal/mol


# Br.C[Si](C)(Cl)CBr
* C.C[Si](Cl)(Br)CBr, reaction energy -23 kcal/mol
* CBr.C[Si](C)(Cl)Br, reaction energy -23 kcal/mol